Calculated reaction energies (electronic energies, gas phase; products apart; closed-shell steps only; from a machine-learned potential, ±0.6 kcal/mol)

CONC(N)C(=O)C(=N)F

| product | reaction energy (kcal/mol) |
|---|---|
| CO.N=C(N)C(=O)C(=N)F | -30 |
| CON.N=CC(=O)C(=N)F | 21 |
| CONC(N)C(=O)C#N.F | 7 |
| CONC=N.N[C]F.[C-]#[O+] | 45 |
| CON/C(N)=C(\O)C(=N)F | -4 |

C=C=C(F)C1SCOC(=O)S1

| product | reaction energy (kcal/mol) |
|---|---|
| C=C/C(F)=C\SC(=O)OC=S | -12 |
| C=C1OC(=S)OCS/C=C\1F | 2 |
| C=C1OC(=S)OCS/C=C/1F | 25 |
| C#C/C(F)=C\SCOC(=O)S | 10 |
| C=C=C=C1SCOC(=O)S1.F | 12 |
| O=C1CC2=C(F)C(SCO2)S1 | 6 |
| C=C=C(F)C(SC=O)SC=O | 6 |

C[C@H]1NC(F)=N[C@@]1(C)F

| product | reaction energy (kcal/mol) |
|---|---|
| CC1=NC(F)=NC1C.F | 10 |

C=C(CCC)C(C)(C)[SiH3]

| product | reaction energy (kcal/mol) |
|---|---|
| CCCC1(C)[SiH2]C1(C)C | 11 |
| C=C.C=C(C)C(C)(C)[SiH3] | 25 |
| CCC/C(C)=C(\C)C[SiH3] | -5 |
| CC(C)([SiH3])C1CCCC1 | -13 |

ClC#CC1=NCCN1

| product | reaction energy (kcal/mol) |
|---|---|
| ClC#C[C-]1N=CC[NH2+]1 | 50 |
| ClC#CC1=NCC=N1.[H][H] | 30 |
| ClC=C=C1N=CCN1 | -2 |
| ClC=C=C1[N-]CC=[NH+]1 | 33 |

CC1=C(F)CCC1CF

| product | reaction energy (kcal/mol) |
|---|---|
| C=C1CCC(F)=C1C.F | 6 |
| CC1=CCCC1(F)CF | -3 |
| C[C@]12[C@@H](CF)C[C@H]1[C@H]2F | 31 |
| CC1=C(F)CCCC1F | -8 |

C[C@](Cl)(Br)[Si@](C)(O)S

| product | reaction energy (kcal/mol) |
|---|---|
| C[C@](S)(Cl)[Si@@](C)(O)Br | -11 |
| C[C@](Cl)(Br)[Si@](C)([OH2+])[S-] | 31 |
| C[C@@](S)(Br)[Si@@](C)(O)Cl | -15 |
| CC(C)(Cl)[Si](O)(S)Br | -29 |
| Br.C=C(Cl)[Si](C)(O)S | 19 |
| C[C@](Cl)(Br)[Si@](C)([O-])[SH2+] | 47 |
| C=C(Br)[Si](C)(O)S.Cl | 17 |
| CC(Cl)Br.C[Si](O)=S | 21 |
| C[Si@@](O)(S)[C@@H](Cl)CBr | 1 |

CNCSNO

| product | reaction energy (kcal/mol) |
|---|---|
| C=NC.ONS | 19 |
| CNC[NH+](O)[S-] | 5 |
| CNCS.N=O | 20 |

C/C=C(\C)C(O)NC

| product | reaction energy (kcal/mol) |
|---|---|
| C/C=C(\C)C=O.CN | 8 |
| C/C=C(C)/C=N/C.O | 6 |
| CC[C@]1(C)[C@H](O)N1C | 11 |
| C=C/C(C)=C\O.CN | 19 |

C=NN1B(N)N(C)C1CC

| product | reaction energy (kcal/mol) |
|---|---|
| CCC1N(C)[B-](=N)/[N+]1=N\C | 38 |
| C/C=C/N(C)B(N)/N=N\C | 5 |
| C=N[NH+]1[B-](=N)N(C)C1CC | 39 |

C[C@H](Br)[C@@H](O)[SiH2]CCl

| product | reaction energy (kcal/mol) |
|---|---|
| Br.C=CC(O)[SiH2]CCl | 25 |
| Br.C/C=C(/O)[SiH2]CCl | 19 |
| C[C@H](Br)[C@@H](O)[Si@@H](C)Cl | -44 |
| C[C@H](Br)[C@H]1O[Si@H]1CCl.[H][H] | 23 |
| C/C(Br)=C\[SiH2]CCl.O | 10 |
| C=[SiH][C@H](O)[C@H](C)Br.Cl | 38 |

CCC(O)(C#CP)SC

| product | reaction energy (kcal/mol) |
|---|---|
| C=S.CCC(O)=C=CP | 28 |
| CCC(=O)C#CP.CS | 11 |
| CCC(=C=C=P)SC.O | 8 |
| C=C.CSC(O)=C=CP | 31 |
| C#CP.CCC(=O)SC | 4 |
| CC.CSC(=O)C#CP | 5 |